Calculated reactions, lowest barriers found (electronic energies, gas phase; reactants and products apart; closed-shell steps only; machine-learned potential)

reaction, barrier, reaction energy (kcal/mol)
CCC(C)(S)CCBr>>CC/C(C)=C/CBr.S  66.4 ± 0.6  18.9 ± 0.6
CCC(C)(S)CCBr>>CC/C(C)=C\CBr.S  67.5 ± 0.6  18.8 ± 0.6
CCC(C)(S)CCBr>>CC.CC(=S)CCBr  76.1 ± 0.6  18.3 ± 0.6
CCC(C)(S)CCBr>>CCBr.CCC(C)=S  78.0 ± 0.6  17.1 ± 0.6
CCC(C)(S)CCBr>>C.CCC(=S)CCBr  87.0 ± 2.1  15.4 ± 0.6
N#CO/C=C/N>>C#CN.N=C=O  47.9 ± 0.4  5.0 ± 0.4
N#CO/C=C/N>>N#COCC=N  62.3 ± 0.5  -1.7 ± 0.4
N#CO/C=C/N>>N=CC1OC1=N  64.7 ± 0.4  9.0 ± 0.4
N#CO/C=C/N>>C#CN.N#CO  71.8 ± 0.4  29.6 ± 0.4
N#CO/C=C/N>>Nc1co[c-][nH+]1  72.3 ± 0.5  0.7 ± 0.4
N=C1OC(C=O)CS1>>N#CSCC(O)C=O  68.5 ± 0.6  7.5 ± 0.6
N=C1OC(C=O)CS1>>N=C1O/C(=C/O)CS1  71.6 ± 0.6  8.4 ± 0.6
N=C1OC(C=O)CS1>>N#COC(C=O)CS  72.4 ± 0.6  22.2 ± 0.6
N=C1OC(C=O)CS1>>NC(=O)SCC=C=O  76.2 ± 0.6  -8.8 ± 0.6
N=C1OC(C=O)CS1>>C=C(C=O)OC(=N)S  77.0 ± 0.6  16.6 ± 0.6
N=C1OC(C=O)CS1>>O=C1N[C@H]2O[C@H]2CS1  79.2 ± 0.6  -0.6 ± 0.6
C=N[C@H](CN)[C@H](C)O>>C/N=C/CN.CC=O  50.4 ± 0.6  13.1 ± 0.6
C=N[C@H](CN)[C@H](C)O>>C/N=C\CN.CC=O  53.0 ± 0.6  18.1 ± 0.6
C=N[C@H](CN)[C@H](C)O>>C[C@H](O)[C@H]1CNCN1  54.3 ± 0.6  -8.2 ± 0.6
C=N[C@H](CN)[C@H](C)O>>C/N=C/CN.C=CO  54.9 ± 0.6  22.4 ± 0.6
C=N[C@H](CN)[C@H](C)O>>C[C@@H]1OCN[C@@H]1CN  62.0 ± 0.6  -6.8 ± 0.6
C=N[C@H](CN)[C@H](C)O>>C=N/C(=C\C)CN.O  71.7 ± 0.6  12.9 ± 0.6
C=N[C@H](CN)[C@H](C)O>>C.C=NC(C=O)CN  90.9 ± 0.6  16.1 ± 0.6
C=N[C@H](CN)[C@H](C)O>>C=N.C=NCC(C)O  106.5 ± 0.6  22.9 ± 0.6
F/C=C/C1CN1.O=C[SiH3]>>F[C@H]1C=CCN[C@@H]([SiH3])O1  28.3 ± 0.6  -42.4 ± 0.6
F/C=C/C1CN1.O=C[SiH3]>>O[C@H]([SiH3])[C@H](F)/C=C1\CN1  35.5 ± 0.6  -15.7 ± 0.6
F/C=C/C1CN1.O=C[SiH3]>>C=O.F/C=C/C1CN1[SiH3]  39.2 ± 0.7  -15.8 ± 0.6
F/C=C/C1CN1.O=C[SiH3]>>FC(/C=C1/CN1)OC[SiH3]  40.0 ± 0.6  -11.6 ± 0.6
F/C=C/C1CN1.O=C[SiH3]>>F[C@H](C[C@H]1CN1)OC=[SiH2]  42.3 ± 0.6  -2.3 ± 0.6
CN(C)C(O)C(N)=S>>CNC.NC(=S)C=O  33.9 ± 0.6  18.9 ± 0.6
CN(C)C(O)C(N)=S>>CN(C)C(O)C(=N)S  46.4 ± 0.6  15.8 ± 0.6
CN(C)C(O)C(N)=S>>CN(C)[C@H]1O[C@]1(N)S  47.0 ± 0.6  30.9 ± 0.6
CN(C)C(O)C(N)=S>>CN(C)/C=C(/N)SO  71.2 ± 0.6  31.5 ± 0.6
CN(C)C(O)C(N)=S>>CN(C)/C(O)=C(\N)S  72.5 ± 0.6  18.9 ± 0.6
CN(C)C(O)C(N)=S>>CN1C[C@](N)(S)[C@@H]1O  80.4 ± 0.6  21.5 ± 0.6
C=CCNS.O[SiH]1COC1>>O[Si]1(CCCNS)COC1  40.9 ± 0.7  -33.3 ± 0.7
C=CCNS.O[SiH]1COC1>>O[Si@H]1COCC[C@@H]1CNS  47.3 ± 0.7  -44.6 ± 0.7
C=CCNS.O[SiH]1COC1>>CC(CNS)O[SiH]1COC1  50.6 ± 0.7  -16.9 ± 0.7
C=CCNS.O[SiH]1COC1>>SNCCCO[SiH]1COC1  55.7 ± 0.7  -13.5 ± 0.7
CONC(F)(Br)OC>>Br.CO/N=C(/F)OC  25.2 ± 0.7  13.5 ± 0.6
CONC(F)(Br)OC>>COC(F)(NBr)OC  41.4 ± 0.6  -21.3 ± 0.6
CONC(F)(Br)OC>>CO/N=C(/Br)OC.F  48.6 ± 0.6  12.3 ± 0.6
CONC(F)(Br)OC>>COBr.COC(=N)F  57.5 ± 2.1  2.7 ± 0.6
CONC(F)(Br)OC>>CF.CONC(=O)Br  76.4 ± 0.6  -1.0 ± 0.6
CC12CCC(=O)N=C1C2>>[C-]#[N+]C(=O)CCC(=C)C  31.2 ± 0.6  -5.0 ± 0.6
CC12CCC(=O)N=C1C2>>C=C1N=C2CCC1(C)O2  55.6 ± 2.1  26.5 ± 0.6
CC12CCC(=O)N=C1C2>>CC12CC=C(O)N=C1C2  69.9 ± 0.7  13.1 ± 0.6
CC#C/C(=C/OC)CC>>CCC1=C2[C@H](C)[C@@]12OC  90.2 ± 0.4  36.7 ± 0.4
COC1(Br)COCCO1>>Br.COC1=COCCO1  27.9 ± 0.6  25.1 ± 0.7
COC1(Br)COCCO1>>CBr.O=C1COCCO1  60.4 ± 0.7  -2.2 ± 0.6
COC1(Br)COCCO1>>COCCOCC(=O)Br  77.2 ± 0.6  5.9 ± 0.6
COC1(Br)COCCO1>>C=COCC(O)(Br)OC  87.7 ± 0.6  10.8 ± 0.6
COC1(Br)COCCO1>>C=COC(Br)(CO)OC  88.9 ± 0.6  13.3 ± 0.7
C=C1CC(C)=[O+][C-]1C>>C=C=C(C)OC(=C)C  25.4 ± 2.0  -5.8 ± 2.0
C=C1CC(C)=[O+][C-]1C>>C=C1C=C(C)OC1C  28.8 ± 2.0  -45.7 ± 2.0
C=C1CC(C)=[O+][C-]1C>>C=C1CC(=C)C(C)O1  41.1 ± 2.0  -36.6 ± 2.0
C=C1CC(C)=[O+][C-]1C>>C=C1CC(C)=C(C)O1  42.7 ± 2.0  -43.5 ± 2.0
C=C1CC(C)=[O+][C-]1C>>C=C1CC(C)OC1=C  44.2 ± 2.0  -39.5 ± 2.0